Loss of carbon monoxide: 4 computed examples (electronic energies, gas phase; products apart; closed-shell steps only; from a machine-learned potential, ±0.6 kcal/mol)

barrier, reaction energy in kcal/mol
O=C1[SiH2]C(Br)CCS1 | BrC1CCS[SiH2]1.[C-]#[O+] | 23.4 | -12.9
C/N=C/C(C)(F)OC=O | C/N=C/C(C)(O)F.[C-]#[O+] | 63.0 | 3.0
CC[SiH2]C(=O)Br | CC[SiH2]Br.[C-]#[O+] | 13.9 | -21.5
C=C(OC)C(=N)C(=O)OC | C=C(OC)C(=N)OC.[C-]#[O+] | 81.0 | 13.0